[4+2] cycloaddition, calculated (gas phase, no zero-point energy; relative to separate molecules)

(barrier; kcal/mol)
C#Cc1ooooc1C.S=C(Cl)C1C=C1 | C[C@@]12OOOOC1=C=C[C@H]1[C@H](C(=S)Cl)[C@H]12 | 17.8 ± 1.1
C/C=C/C=C=O.C=C=C=C(P)Br | CC1C=CC(=O)C(=C=C(P)Br)C1 | 18.3 ± 0.8
C/C=C/C=C=O.C=C=C=C(P)Br | C=C=C1[C@@H](C)C=CC(=O)[C@@]1(P)Br | 20.0 ± 0.8
C/C=C/C=C=O.C=C=C=C(P)Br | C=C=C1C(=O)C=C[C@@H](C)[C@]1(P)Br | 21.2 ± 0.9
C=C/C=C(/N)Cl.C=C=C=C(Cl)Cl | C=C=C1CC=CC(N)(Cl)C1(Cl)Cl | 22.8 ± 0.9
C#CC1(S)CO1.C=C(N)C#CCl | NC1=C=C(Cl)C(C2(S)CO2)=CC1 | 25.5 ± 0.8
NC(=O)C1=CB1.S=C=C1C=CO1 | NC(=O)[C@@]12B[C@@H]1C(=S)C1=C[C@H]2O1 | 25.8 ± 0.8
C=C=C(Cl)NC.F/C=C1\CC=N1 | C=C1[C@@H](F)C2=N[C@@H](C2)[C@]1(Cl)NC | 28.7 ± 0.8
C=C=C(Cl)NC.F/C=C1\CC=N1 | C=C1[C@@H](F)C2=N[C@@H](C2)[C@@]1(Cl)NC | 29.4 ± 0.8
CCCSC=S.Cc1ncns1 | CCCS[C@@H]1SN2C=N[C@]1(C)S2 | 40.4 ± 0.8
Cc1csnc1F.OCC(Cl)=C=S | CC1=C(F)N2S[C@@H]1[C@@](Cl)(CO)C2=S | 43.8 ± 2.2